Lowest calculated barriers found (gas phase, electronic energies; relative to separate molecules; from a machine-learned potential, ±0.04 eV)

Reactions of C=C1CC1CC.CC(N)=C=C=S

| product | barrier (eV) | reaction energy (eV) |
|---|---|---|
| CCC1=C(CC(C)(N)C=C=S)C1 | 1.79 | -0.37 |